Calculated relative energies of isomers, kcal/mol (gas phase, no zero-point energy; best shapes found)

| isomer | energy |
|---|---|
| NC(S)C/C=C1\C=CCO1 | 0.0 |
| N[C@H](S)C[C@H]1C(=O)[C@@H]2C[C@@H]21 | 9.9 ± 2.1 |
| N[C@H](S)C[C@H]1C2=C[C@@H]1CO2 | 103.7 ± 2.1 |

---

| isomer | energy |
|---|---|
| COP(=O)(O)OCC=O | 0.0 |
| COP1(=O)OCC(O)O1 | 1.1 ± 0.6 |
| COP(=O)(O)O/C=C/O | 13.7 ± 0.6 |
| COP1(O)(O)OC=CO1 | 18.3 ± 0.6 |
| CO[PH]1(O)OCC(=O)O1 | 19.3 ± 0.6 |

---

| isomer | energy |
|---|---|
| CC1CC(=O)CCN1C | 0.0 |
| CCC1C(=O)CCN1C | 1.9 ± 0.6 |
| CC1C=C(O)CCN1C | 10.3 ± 0.6 |
| CC1CC(O)=CCN1C | 11.8 ± 0.6 |
| C=CN(C)C(C)CC=O | 23.8 ± 0.6 |
| CCN(C)C(C)C=C=O | 26.5 ± 0.6 |
| CC1CC([O-])=CC[NH+]1C | 42.5 ± 0.6 |

---

| isomer | energy |
|---|---|
| N=C([O-])CC(F)(F)F | 0.0 |
| N/C([O-])=C\C(F)(F)F | 3.6 ± 0.6 |
| [O-]/C=N\CC(F)(F)F | 5.0 ± 0.6 |
| N/C([O-])=C/C(F)(F)F | 5.3 ± 0.6 |
| [NH-]/C(O)=C/C(F)(F)F | 17.8 ± 0.6 |

---

| isomer | energy |
|---|---|
| C[N+](C)=CCCN | 0.0 |
| C[NH+](C)C1CCN1 | 12.6 ± 0.5 |
| CN(C)CCC=[NH2+] | 17.1 ± 0.5 |

---

| isomer | energy |
|---|---|
| CP[C@]12CCOC[C@@]1(C)SC2 | 0.0 |
| CP1[C@]2(CS)CCOC[C@]12C | 3.7 ± 0.8 |
| C=C1COCCC1(CS)PC | 5.4 ± 0.8 |
| C=C(C)C(CS)(CC=O)PC | 6.3 ± 0.8 |

---

| isomer | energy |
|---|---|
| C[SiH2]S/C=N\CO | 0.0 |
| OC/N=C\SC[SiH3] | 26.3 ± 0.5 |
| OC[NH+]1[CH-]SC[SiH2]1 | 44.1 ± 0.5 |

---

| isomer | energy |
|---|---|
| N=C1OCC/C1=C\Br | 0.0 |
| O=C1NC(Br)C12CC2 | 8.1 ± 0.6 |
| BrC12NC=C1CCO2 | 40.7 ± 0.6 |
| BrC1NC2=C1CCO2 | 45.5 ± 0.6 |

---

| isomer | energy |
|---|---|
| COP(=O)(O)OCC(F)F | 0.0 |
| C[OH+]P(=O)([O-])OCC(F)F | 29.6 ± 0.7 |
| COP(=O)([O-])[OH+]CC(F)F | 30.3 ± 0.7 |
| COP1(O)(O)OCC1(F)F | 34.4 ± 0.7 |
| OP1(O)(OCC(F)F)CO1 | 46.6 ± 0.7 |
| COP1(O)(O)OC1C(F)F | 46.8 ± 0.7 |

---

| isomer | energy |
|---|---|
| O=C(P)C1=CCC1=S | 0.0 |
| P=C1O[C@H]2CC(=S)[C@@H]12 | 15.9 ± 0.6 |
| PC1=C2C(=S)CC2O1 | 43.7 ± 0.6 |
| P=C1OC2CC(S)=C12 | 47.7 ± 0.6 |
| P[C@]12O[C@H]1CC1=C2S1 | 58.2 ± 0.6 |